Computed reactions, easiest found (electronic energies, gas phase; reactants and products apart; closed-shell steps only; machine-learned potential, ±0.03 eV)

C#CC=C=NC.COC(C)(F)Cl

| product | reaction energy (eV) | barrier (eV) | kind |
|---|---|---|---|
| C#C[C@@H]([C]NC)CO[C@](C)(F)Cl | 0.35 | 2.96 | addition |

C[Si](C)(C=S)C(CN)[SiH](N)N

| product | reaction energy (eV) | barrier (eV) | kind |
|---|---|---|---|
| C[Si]1(C)CS[Si](N)(N)C1CN | -1.95 | 1.05 |  |
| C=C([SiH](N)N)[Si](C)(C)C=S.N | 0.68 | 2.37 | loss of ammonia |
| C[Si](C)(C=S)CCN.N=[SiH]N | 2.16 | 3.41 |  |